Calculated relative energies of isomers, kcal/mol (gas phase, electronic energies; best shapes found; from a machine-learned potential)

CCC(CF)C(C)=O  0.0
C=C(O)C(CC)CF  11.3 ± 0.6
CC[C@H]1[C@@H](F)[C@]1(C)O  24.0 ± 0.6

---

C=CC(=S)S/C(C)=P/N=C  0.0
C=NP(CC=C=S)C(C)=S  4.2 ± 0.7
C=CC(=S)C/N=P\C(C)=S  5.5 ± 0.7
C=NP1CC=C([S-])[S+]=C1C  9.1 ± 2.1
C=NP1CC#CSSC1C  13.0 ± 0.7